Calculated reactions (gas phase, electronic energies; relative to separate molecules; ±0.8 kcal/mol)

reaction, barrier (kcal/mol)
C=C(S)CC=N.N=NC(N)N>>C=C([S-])CC=N.N=[NH+]C(N)N  16.4
C=C(S)CC=N.N=NC(N)N>>N=CCC(S)CNN=C(N)N  38.9